Isomers by computed energy, kJ/mol (electronic energies, gas phase; best shapes found; from a machine-learned potential, ±3 kJ/mol)

| isomer | energy |
|---|---|
| CCC(Cl)(Cl)C(=N)C#N | 0 |
| C/C=C(\Cl)C(N)(Cl)C#N | 6 |
| CC[C@]1(Cl)N[C@]1(Cl)C#N | 65 |